Computed reactions, easiest found (electronic energies, gas phase; products apart; closed-shell steps only; machine-learned potential)

O=C1SOCO[SiH]1/C=N\O
- C#N.O=C1SOCO[SiH]1O: Ea = 97 ± 3 kJ/mol   ΔE = -229 ± 3 kJ/mol
- O[C@]12ON=C[Si@H]1OCOS2: Ea = 166 ± 3 kJ/mol   ΔE = 25 ± 3 kJ/mol
- O=C=[Si](/C=N\O)OCOS: Ea = 241 ± 3 kJ/mol   ΔE = 150 ± 3 kJ/mol
- O=NC[SiH]1OCOSC1=O: Ea = 269 ± 3 kJ/mol   ΔE = 55 ± 3 kJ/mol

---

O=C(CO)NCC1CCC1
- O/C=C(/O)NCC1CCC1: Ea = 287 ± 3 kJ/mol   ΔE = 118 ± 3 kJ/mol
- C=O.O=CNCC1CCC1: Ea = 416 ± 3 kJ/mol   ΔE = 105 ± 3 kJ/mol

---

CNC(=O)C[Si](C)(C)C
- C=C(NC)O[Si](C)(C)C: Ea = 134 ± 3 kJ/mol   ΔE = 6 ± 3 kJ/mol
- CN/C(O)=C/[Si](C)(C)C: Ea = 254 ± 3 kJ/mol   ΔE = 98 ± 3 kJ/mol
- CN.C[Si](C)(C)C=C=O: Ea = 304 ± 3 kJ/mol   ΔE = 149 ± 3 kJ/mol
- CN=C=O.C[Si](C)(C)C: Ea = 355 ± 3 kJ/mol   ΔE = 80 ± 3 kJ/mol
- C[Si](C)(C)CC1(O)CN1: Ea = 356 ± 3 kJ/mol   ΔE = 151 ± 3 kJ/mol
- C=[NH+]C(=C)[O-].C[SiH](C)C: Ea = 381 ± 3 kJ/mol   ΔE = 305 ± 3 kJ/mol
- C.C=[Si](C)CC(=O)NC: Ea = 389 ± 3 kJ/mol   ΔE = 220 ± 3 kJ/mol

---

CC1(ON)NOC1=S
- CC(=N)ON.O=C=S: Ea = 88 ± 9 kJ/mol   ΔE = -262 ± 2 kJ/mol

---

O=C1NC(=O)C([N+](=O)[O-])N1
- O=C1C=NC(=O)N1.O=NO: Ea = 156 ± 3 kJ/mol   ΔE = 91 ± 3 kJ/mol
- N=CC(=O)NC(=O)ON=O: Ea = 211 ± 3 kJ/mol   ΔE = 74 ± 3 kJ/mol
- O=NOC1NC(=O)NC1=O: Ea = 213 ± 3 kJ/mol   ΔE = -11 ± 3 kJ/mol
- N=CC(=O)N=C=O.O=NO: Ea = 237 ± 3 kJ/mol   ΔE = 142 ± 3 kJ/mol
- O=C1NC(=O)/C(=[N+](/[O-])O)N1: Ea = 240 ± 3 kJ/mol   ΔE = 25 ± 3 kJ/mol
- N=C=O.O=c1[nH]c[n+]([O-])o1: Ea = 325 ± 3 kJ/mol   ΔE = 126 ± 3 kJ/mol

---

CC#CCNC(=O)CCC(C)=O
- C/C=C1\CN1C(=O)CCC(C)=O: Ea = 337 ± 4 kJ/mol   ΔE = 62 ± 4 kJ/mol
- CC#CCN=C=O.CCC(C)=O: Ea = 372 ± 4 kJ/mol   ΔE = 86 ± 4 kJ/mol
- C=C=O.CC#CCNC(=O)CC: Ea = 392 ± 4 kJ/mol   ΔE = 126 ± 4 kJ/mol
- CC#CCN(C(C)=O)C(=O)CC: Ea = 393 ± 4 kJ/mol   ΔE = -2 ± 4 kJ/mol